Isomers, calculated energies in kcal/mol (gas phase, no zero-point energy; best shapes found; ±0.6 kcal/mol)

C[C@H]1NC[C@@H](CO)[C@@H]1O  0.0
CCNCC(C=O)CO  8.3
CC(C=O)NCCCO  9.6
C=N[C@H](C)[C@@H](O)CCO  11.4

CC1=NC(C=O)CC1  0.0
C=CN(C=O)C(=C)C  12.2
CC1=N[C@@H]2OC[C@@H]2C1  17.0
CC(C)=NC1=CCO1  38.4
CC(C)=NC1C=CO1  43.6
C=C(C)N1[C@H]2CO[C@H]21  60.3

C/C=C\C(Br)=[O+]/[BH2-]C1OC1=O  0.0
BO[C@H]1[C@H](C)[C@@]1(Br)OC=C=O  1.6
C/C=C(Br)\C=[O+]/[BH2-]C1OC1=O  7.9
C[C@H]1[C@@H]2[O+]([BH2-][C@H]3OC3=O)[C@]12Br  60.3

CC1CN(C(C)(O)O)CN1  0.0
C/C(O)=N\CNC(C)CO  4.9
C=NC(C)CNC(C)(O)O  7.8
C/C=N/CN(C)C(C)(O)O  11.6

N=C=CC(O)(CN)C(=O)F  0.0
NC#CC(O)(CN)C(=O)F  11.4
N=C=C1[C@@](O)(CN)[C@@]1(O)F  39.3

C[C@]12CCN[C@H]1OCC2  0.0
CC1(CCO)C=NCC1  8.5
CC1(CCO)[C]NCC1  41.3
CC1(CCO)C=[NH+][CH-]C1  46.7